Partners for C=C=COC(F)(F)F: lowest calculated barriers found (gas phase, no zero-point energy; relative to separate molecules; closed-shell steps only)

barrier and reaction energy in eV
methylborane → CBC/C=C\OC(F)(F)F   -0.12 ± 0.03   -2.23 ± 0.03
nitrone → C=C1CN(C)OC1OC(F)(F)F   0.58 ± 0.04   -2.23 ± 0.04
hydroxyborane → OBC/C=C/OC(F)(F)F   0.59 ± 0.03   -2.16 ± 0.03
cyclopentadiene → C=C1[C@H]2C=C[C@H](C2)[C@H]1OC(F)(F)F   0.74 ± 0.04   -1.98 ± 0.04
hydrogen bromide → C=CC(Br)OC(F)(F)F   0.93 ± 0.03   -1.45 ± 0.03
pyridine → FC(F)(F)O/C=C1/C[C@H]2C=C[C@@H]1C=N2   1.13 ± 0.04   -0.95 ± 0.04
hydrogen chloride → FC(F)(F)O/C=C/CCl   1.42 ± 0.09   -1.43 ± 0.03
N,N-dimethylvinylamine → CC(CC#COC(F)(F)F)N(C)C   1.61 ± 0.04   -0.48 ± 0.04
methanethiol → CSC/C=C\OC(F)(F)F   1.64 ± 0.09   -1.67 ± 0.03
hydrogen peroxide → OOC/C=C\OC(F)(F)F   1.90 ± 0.03   -1.43 ± 0.03